Calculated start, saddle point and product (gas phase, no zero-point energy; ±0.5 kcal/mol)

C=C=C(F)CSC=C → C=C(F)C(=C)CC=S ([3,3] sigmatropic shift)

Reactant (Å):
C 1.40 -0.66 2.14
C 0.22 -0.42 1.62
C -0.92 -0.15 1.05
F -2.01 -0.90 1.33
C -1.21 0.96 0.10
S -1.73 0.40 -1.54
C -0.22 -0.04 -2.29
C 1.02 -0.00 -1.79
H 2.09 -1.33 1.66
H 1.70 -0.20 3.08
H -2.05 1.54 0.47
H -0.35 1.62 0.01
H -0.39 -0.39 -3.30
H 1.24 0.31 -0.78
H 1.85 -0.30 -2.41

Transition state (Å), 24.3 kcal/mol above it:
C 1.68 -0.50 1.38
C 0.54 -0.31 0.74
C -0.81 -0.11 0.88
F -1.57 -1.21 0.67
C -1.43 1.10 0.50
S -1.38 1.16 -1.59
C -0.35 -0.15 -1.89
C 0.89 -0.18 -1.28
H 2.62 -0.61 0.85
H 1.70 -0.54 2.46
H -2.50 1.15 0.66
H -0.88 2.00 0.78
H -0.78 -1.05 -2.31
H 1.39 0.76 -1.10
H 1.52 -1.05 -1.41

Product (Å), at -18.2 kcal/mol:
C 1.31 -0.85 0.75
C 0.41 -0.05 0.16
C -0.82 0.35 0.86
F -1.88 0.46 0.03
C -0.96 0.63 2.15
S -1.05 0.24 -3.47
C -0.17 -0.36 -2.26
C 0.59 0.46 -1.25
H 2.24 -1.10 0.26
H 1.13 -1.27 1.73
H -1.93 0.92 2.54
H -0.11 0.60 2.80
H -0.07 -1.43 -2.14
H 0.30 1.50 -1.34
H 1.65 0.38 -1.50

Changing bonds at start, saddle and product (Å; atoms numbered as listed): C5-S6 1.81, 2.09, 5.63; C2-C8 3.52, 2.05, 1.51


CCC(F)C#CF → C=C.FC=C=CF (loss of ethylene)

Reactant (Å):
C 1.18 0.53 0.94
C -0.16 -0.18 1.02
C -0.51 -0.92 -0.26
F -1.70 -1.60 -0.07
C -0.64 -0.03 -1.41
C -0.74 0.72 -2.35
F -0.86 1.50 -3.35
H 1.41 1.01 1.88
H 1.16 1.30 0.16
H 1.98 -0.17 0.70
H -0.97 0.52 1.24
H -0.15 -0.93 1.82
H 0.25 -1.67 -0.48

Transition state (Å), 52.1 kcal/mol above it:
C 1.06 0.69 0.82
C 0.10 -0.32 1.07
C -0.84 -1.07 -0.28
F -2.05 -1.29 0.33
C -0.87 -0.24 -1.41
C -0.12 0.79 -1.64
F 0.11 1.51 -2.72
H 0.86 1.72 1.10
H 0.50 1.11 -0.72
H 2.08 0.44 0.60
H -0.75 0.01 1.66
H 0.52 -1.25 1.44
H -0.35 -2.03 -0.42

Product (Å), at 15.5 kcal/mol:
C 1.56 1.15 1.56
C 0.64 0.20 1.69
C -1.45 -1.69 -1.03
F -2.62 -1.73 -0.37
C -0.92 -0.57 -1.42
C -0.29 0.52 -1.77
F -0.46 1.10 -2.96
H 1.32 2.20 1.67
H 0.41 1.05 -1.13
H 2.59 0.91 1.34
H -0.39 0.44 1.90
H 0.89 -0.84 1.57
H -1.03 -2.67 -1.19

Bond lengths, start to saddle to product (Å; atoms in order): C1-H9 1.09, 1.68, 2.93; C2-C3 1.52, 1.80, 3.91; C6-H9 3.20, 1.16, 1.08